Calculated reactions (electronic energies, gas phase; relative to separate molecules; closed-shell steps only; machine-learned potential)

reaction, barrier (kcal/mol)
N[C@@]12C[C@@H]1P2.O=CCl >> Cl.O=CN[C@@]12C[C@@H]1P2  10.9 ± 0.6
N[C@@]12C[C@@H]1P2.O=CCl >> O[C@@H](Cl)N[C@@]12C[C@@H]1P2  29.8 ± 0.6
N[C@@]12C[C@@H]1P2.O=CCl >> N[C@]1(Cl)P[C@H]1CC=O  42.6 ± 0.6
C=C=C(CS)C(=O)Cl >> C=C=C1CSC1=O.Cl  37.8 ± 0.6
C=C=C(CS)C(=O)Cl >> C=C=C1CSC1(O)Cl  51.4 ± 0.6
C=C=C(CS)C(=O)Cl >> C#C/C(CS)=C(\O)Cl  52.9 ± 0.6
C=C=C(CS)C(=O)Cl >> C#CC(=C=O)CS.Cl  54.4 ± 0.6
N=C=NCCF.O=C(S)Br >> N=C(Br)NCCF.O=C=S  16.8 ± 0.7
N=C=NCCF.O=C(S)Br >> N#CN(CCF)C(O)(S)Br  36.4 ± 0.7
NN=C=C[C@@H](N)[C@@H]1CS1 >> C#CNN.N=CC1CS1  55.5 ± 0.6
NN=C=C[C@@H](N)[C@@H]1CS1 >> C=C(S)C(N)C=C=NN  62.7 ± 2.1
NN=C=C[C@@H](N)[C@@H]1CS1 >> N=N/C=C\[C@@H](N)[C@@H]1CS1  63.7 ± 0.6
COB/C=C(\F)C(C)N(C)C >> C/C=C(/F)CBOC.C=NC  54.4 ± 0.8
COB/C=C(\F)C(C)N(C)C >> C/C=C(\F)CBOC.C=NC  58.1 ± 0.8
COB/C=C(\F)C(C)N(C)C >> COBC=C=C(C)N(C)C.F  75.5 ± 0.8
COB/C=C(\F)C(C)N(C)C >> C=CN(C)C.COB/C=C\F  83.6 ± 0.8
CC[C@@]1(N=S)[C@H](N)N1C=S >> CCC1=NS[NH2+]C1/N=C\[S-]  12.2 ± 2.1
CC[C@@]1(N=S)[C@H](N)N1C=S >> CCC1=NSSC=NC1N  13.2 ± 2.1
CC[C@@]1(N=S)[C@H](N)N1C=S >> CCC(C=N)(N=C=S)NS  21.6 ± 2.2
CC[C@@]1(N=S)[C@H](N)N1C=S >> CC/C(=N\S)N(C=N)C=S  32.8 ± 2.1
COC(N)(Br)CBr >> COC(=[NH2+])CBr.[Br-]  16.4 ± 0.5
COC(N)(Br)CBr >> Br.CO/C(N)=C/Br  18.9 ± 0.5
COC(N)(Br)CBr >> CBr.NC(=O)CBr  52.1 ± 0.5
COC(N)(Br)CBr >> CO.N=C(Br)CBr  68.0 ± 0.5
COC(N)(Br)CBr >> CO.N/C(Br)=C/Br  74.8 ± 0.5
ONC1CCNC1=S >> ONC1CCN=C1S  43.5 ± 0.6
ONC1CCNC1=S >> N=O.SC1=CCCN1  53.4 ± 0.6
ONC1CCNC1=S >> N=C1CCNC1=S.O  60.8 ± 0.6
CC(Cl)(CO)CNO >> C/C(=C\NO)CO.Cl  57.7 ± 0.6
CC(Cl)(CO)CNO >> C=C(CO)C[NH2+]O.[Cl-]  60.0 ± 0.6
CC(Cl)(CO)CNO >> CC(Cl)(C=N)CO.O  62.9 ± 0.6
CC(Cl)(CO)CNO >> CC(Cl)(CO)NCO  87.3 ± 0.7
CC(Cl)(CO)CNO >> C=NO.CC(Cl)CO  101.8 ± 0.6
C[SiH2]C(O)O.SC1C=COC1 >> C[SiH2][C@@H](O)O[C@H]1C[C@H](S)CO1  45.3 ± 0.8
C[SiH2]C(O)O.SC1C=COC1 >> C=C[C@@H](S)CO[Si@H](C)C(O)O  57.4 ± 0.8
C[SiH2]C(O)O.SC1C=COC1 >> C[Si@@H](C(O)O)[C@]1(S)C=COC1.[H][H]  72.7 ± 0.8
CN1[C@@H](Cl)[C@H](Cl)[C@@]1(C)C(=O)Br >> CN1C=C(Cl)C1(C)C(=O)Br.Cl  35.8 ± 0.8
CN1[C@@H](Cl)[C@H](Cl)[C@@]1(C)C(=O)Br >> C=N[C@@H](Cl)[C@H](Cl)/C(C)=C(\O)Br  52.8 ± 0.8
CN1[C@@H](Cl)[C@H](Cl)[C@@]1(C)C(=O)Br >> C=C(C(=O)Br)[C@@H](Cl)[C@H](Cl)NC  62.2 ± 2.2
CN1[C@@H](Cl)[C@H](Cl)[C@@]1(C)C(=O)Br >> CN1[C@@H](Cl)[C@H](Cl)C(=O)[C@@]1(C)Br  67.0 ± 0.8
CN1[C@@H](Cl)[C@H](Cl)[C@@]1(C)C(=O)Br >> CN1C(Cl)=CC1(C)C(=O)Br.Cl  80.9 ± 0.8
COP/C(F)=C(\O)SC >> COPC(F)=C=O.CS  43.8 ± 0.6
COP/C(F)=C(\O)SC >> COPC(F)C(=O)SC  48.5 ± 0.6